Calculated reactions, lowest barriers found (gas phase, electronic energies; relative to separate molecules; closed-shell steps only)

C1C[C@@H]2N[C@H]12.C=C1CC1PC
* CP[C@H]1C[C@H]1CN1[C@H]2CC[C@H]21, Ea = 358 ± 3 kJ/mol, ΔE -104 ± 3 kJ/mol  (addition)

C[C@]12CC[C@H](O1)[C@]2(C)Br
* C/C(Br)=C(/C)CCC=O, Ea = 229 ± 9 kJ/mol, ΔE -25 ± 3 kJ/mol
* CC(=O)CC/C=C(\C)Br, Ea = 238 ± 3 kJ/mol, ΔE -51 ± 3 kJ/mol
* CC1=CC[C@H](O)[C@]1(C)Br, Ea = 279 ± 3 kJ/mol, ΔE -91 ± 3 kJ/mol
* C[C@@]1(O)CC=C[C@]1(C)Br, Ea = 298 ± 3 kJ/mol, ΔE -82 ± 3 kJ/mol